Computed activation energies (gas phase, electronic energies; ±0.6 kcal/mol)

# C[C@@]12CCCC(=O)[C@@H]1PO2
→ CC1=CC(=O)CCC1.O=P: Ea = 33.8 kcal/mol  (retro-[2+2] cycloaddition)
→ CC(=O)CCCC(=O)C=P: Ea = 51.8 kcal/mol
→ CC1(C=C=O)CCCPO1: Ea = 75.9 kcal/mol
→ CC1(CCC=C=O)CPO1: Ea = 87.9 kcal/mol
# C=C1CONC1(N)O
→ C=C1CONC1=O.N: Ea = 36.5 kcal/mol  (loss of ammonia)
→ C=C(CON)C(N)=O: Ea = 42.9 kcal/mol
→ C=C1CON=C1N.O: Ea = 44.6 kcal/mol  (loss of water)
→ C=C1CONC1=N.O: Ea = 48.3 kcal/mol  (loss of water)
→ C[C@@]12CON[C@]1(N)O2: Ea = 70.0 kcal/mol